Calculated reactions, lowest barriers found (gas phase, no zero-point energy; products apart; ±0.7 kcal/mol)

Reactions of C=C(O)NO[C@H](C)[C@@H](C)N

| product | barrier (kcal/mol) | reaction energy (kcal/mol) |
|---|---|---|
| CC(=N)O.CC(=O)C(C)N | 32 | -47 |